Calculated relative energies of isomers, kJ/mol (gas phase, no zero-point energy; best shapes found; ±2 kJ/mol)

| isomer | energy |
|---|---|
| C=C1C=NOC1=O | 0 |
| C=C1[C]NOC1=O | 148 |
| O=C1ONC2=C1C2 | 301 |

| isomer | energy |
|---|---|
| CC1(Br)N=C1CCl | 0 |
| ClC(CBr)C1=NC1 | 19 |
| CC(Cl)(Br)C1=NC1 | 23 |

| isomer | energy |
|---|---|
| CCC(=CCCO)CC | 0 |
| CCC(/C=C/CO)CC | 15 |
| CCC(CC)C1CCO1 | 43 |

| isomer | energy |
|---|---|
| C=C(C)OC(F)=C=O | 0 |
| CC(C=O)OC#CF | 120 |
| C=C(CO)OC#CF | 158 |
| CC1(OC#CF)CO1 | 182 |
| CC1=[O+][C-]=C(F)OC1 | 185 |